Computed reactant, transition state and product (gas phase, electronic energies; ±0.016 eV)

CC(=O)OC1=CCCC1 → C=C=O.OC1=CCCC1 (loss of ketene)

19
reactant, positions in Å
C 1.45 -0.40 -0.68
C 0.35 -0.16 0.02
C -0.79 -1.08 -0.30
C -0.08 -2.19 -1.09
C 1.22 -1.54 -1.63
O 0.27 0.80 1.02
C -0.68 1.76 0.89
C -0.70 2.65 2.09
O -1.40 1.86 -0.07
H 2.36 0.18 -0.62
H -1.29 -1.44 0.59
H -1.54 -0.55 -0.91
H 0.19 -2.99 -0.41
H -0.69 -2.61 -1.88
H 1.08 -1.17 -2.65
H 2.05 -2.25 -1.66
H 0.31 2.95 2.35
H -1.32 3.51 1.89
H -1.11 2.09 2.94

19
transition state, 3.14 eV above the reactant
C 1.52 -0.50 -0.63
C 0.55 -0.10 0.21
C -0.69 -0.94 0.08
C -0.19 -2.17 -0.70
C 1.08 -1.69 -1.44
O 0.59 0.97 1.02
C -0.56 2.47 0.31
C -1.02 2.56 1.64
O -0.57 2.52 -0.83
H 2.47 -0.01 -0.73
H -1.12 -1.20 1.05
H -1.46 -0.39 -0.48
H 0.09 -2.94 0.01
H -0.94 -2.58 -1.37
H 0.86 -1.40 -2.47
H 1.84 -2.47 -1.49
H -0.26 2.98 2.29
H -2.01 2.98 1.74
H -0.50 1.33 1.67

19
product, 1.38 eV relative to the reactant
C 2.01 -0.70 -0.27
C 0.95 -0.02 0.18
C -0.35 -0.56 -0.33
C 0.06 -1.93 -0.91
C 1.58 -1.82 -1.18
O 1.01 1.09 0.96
C -2.31 2.30 0.53
C -1.78 2.52 1.71
O -2.75 2.09 -0.52
H 3.04 -0.45 -0.05
H -1.10 -0.66 0.46
H -0.77 0.11 -1.09
H -0.11 -2.70 -0.17
H -0.50 -2.19 -1.81
H 1.78 -1.57 -2.23
H 2.09 -2.76 -0.98
H -1.11 3.36 1.84
H -2.14 1.96 2.56
H 0.11 1.36 1.19

Bond lengths, start to saddle to product (Å; atoms in order): O6–C7 1.36, 2.02, 3.55; C8–H19 1.09, 1.33, 2.28; O6–H19 2.69, 1.32, 0.96